Calculated reactions, lowest barriers found (gas phase, no zero-point energy; from a machine-learned potential, ±0.4 kcal/mol)

product, barrier, reaction energy (kcal/mol)

Reactions of CC(=O)CC(C#[O+])C(C)=O
CC1=[O+]C(C)(O)CC1=C=O	5.9	-22.3
CC1=C[C@H](C#[O+])[C@](C)(O)O1	42.5	-3.3
C=C(O)C(C#[O+])CC(C)=O	75.3	+7.5